Computed activation energies (gas phase, no zero-point energy; relative to separate molecules; machine-learned potential)

Reactant: CC(CSCS)N(C)C
Product: C=S.CC(CS)N(C)C
Barrier: 41.0 ± 0.6 kcal/mol

Reactant: CC(CSCS)N(C)C
Product: C=CCSCS.CNC
Barrier: 69.1 ± 0.6 kcal/mol

Reactant: CC(CSCS)N(C)C
Product: C=C(C)N(C)C.SCS
Barrier: 71.1 ± 0.7 kcal/mol

Reactant: CC(CSCS)N(C)C
Product: CN(C)C1(C)CS1.CS
Barrier: 74.0 ± 0.7 kcal/mol


Reactant: C[Si]1(CO)NO1.FC1(Cl)NP1
Product: C[Si@](N)(CO)OP1N[C@@]1(F)Cl
Barrier: 28.6 ± 2.1 kcal/mol


Reactant: CC(C)N1CCC(CO)C1=O
Product: C=O.CC(C)N1CCC=C1O
Barrier: 50.4 ± 0.8 kcal/mol

Reactant: CC(C)N1CCC(CO)C1=O
Product: C=CC.OCC1CCN=C1O
Barrier: 64.1 ± 0.8 kcal/mol

Reactant: CC(C)N1CCC(CO)C1=O
Product: CC(C)N1CCC(CO)=C1O
Barrier: 68.0 ± 0.8 kcal/mol

Reactant: CC(C)N1CCC(CO)C1=O
Product: CC(C)[N+]1=CCC=C1[O-].CO
Barrier: 94.8 ± 2.1 kcal/mol

Reactant: CC(C)N1CCC(CO)C1=O
Product: C=O.CC(C)N1CCCC1=O
Barrier: 95.2 ± 0.8 kcal/mol

Reactant: CC(C)N1CCC(CO)C1=O
Product: CC(C)/N=C/CC(C=O)CO
Barrier: 99.2 ± 0.8 kcal/mol


Reactant: N[C@H]1[C@H](O)CC[C@]1(O)SCF
Product: FCS.N[C@@H]1C(=O)CC[C@H]1O
Barrier: 50.2 ± 0.8 kcal/mol

Reactant: N[C@H]1[C@H](O)CC[C@]1(O)SCF
Product: N[C@@H]1C(SCF)=CC[C@H]1O.O
Barrier: 73.0 ± 0.8 kcal/mol

Reactant: N[C@H]1[C@H](O)CC[C@]1(O)SCF
Product: NC1=CCCC1(O)SCF.O
Barrier: 74.5 ± 0.8 kcal/mol

Reactant: N[C@H]1[C@H](O)CC[C@]1(O)SCF
Product: N[C@H]1C=CC[C@]1(O)SCF.O
Barrier: 81.1 ± 0.8 kcal/mol

Reactant: N[C@H]1[C@H](O)CC[C@]1(O)SCF
Product: CC[C@@H](O)[C@H](N)C(=O)SCF
Barrier: 83.1 ± 0.8 kcal/mol

Reactant: N[C@H]1[C@H](O)CC[C@]1(O)SCF
Product: CC[C@](O)(SCF)[C@@H](N)C=O
Barrier: 87.0 ± 0.8 kcal/mol

Reactant: N[C@H]1[C@H](O)CC[C@]1(O)SCF
Product: NCC(O)CCC(=O)SCF
Barrier: 87.3 ± 0.8 kcal/mol


Reactant: CC(O[SiH3])C(=S)CF
Product: C[C@H]1O[SiH2]S[C@H]1CF
Barrier: 40.0 ± 0.6 kcal/mol

Reactant: CC(O[SiH3])C(=S)CF
Product: C[C@H](O[SiH2]F)[C@@H]1CS1
Barrier: 40.0 ± 0.6 kcal/mol

Reactant: CC(O[SiH3])C(=S)CF
Product: CC(O[SiH3])/C(S)=C\F
Barrier: 56.9 ± 0.6 kcal/mol

Reactant: CC(O[SiH3])C(=S)CF
Product: C/C(O[SiH3])=C(\S)CF
Barrier: 59.1 ± 0.6 kcal/mol


Reactant: N/C(N=O)=C1/CN1
Product: C=C([NH-])C(N)=[N+]=O
Barrier: 29.9 ± 2.1 kcal/mol